Loss of acetaldehyde: 10 computed examples (electronic energies, gas phase; products apart; closed-shell steps only)

(reaction energy, barrier; kcal/mol)
- CCON(C#N)/C(C)=C(\S)Cl → C/C(=N\C#N)C(S)Cl.CC=O: -36.7 ± 0.8, 20.0 ± 0.8
- C=C(C)P(CCl)C(C)O → CC(C)=PCCl.CC=O: +13.9 ± 0.6, 39.4 ± 0.6
- C=COCCCC → C=CCC.CC=O: +7.4 ± 0.3, 50.6 ± 0.3
- C[C@H](O)O[C@@H](C#CN)/C=C\O → CC=O.NC#CC(O)/C=C\O: +12.5 ± 0.8, 51.3 ± 0.8
- CC(=O)CCNC(=O)CC(C)=O → C=CNC(=O)CC(C)=O.CC=O: +29.3 ± 0.8, 82.0 ± 0.8
- CO/C(SC)=C(\C)C(C)O → C/C=C(\OC)SC.CC=O: +14.6 ± 0.7, 82.9 ± 0.7
- CN(C)CNC(=O)CC=O → CC=O.CN(C)CN=C=O: +16.1 ± 0.7, 84.1 ± 0.7
- CC(=O)NCc1ccccc1 → CC=O.N=Cc1ccccc1: +34.4 ± 0.8, 85.2 ± 0.8
- CC(OCF)OC(O)O → CC=O.OC(O)OCF: +11.7 ± 0.6, 85.4 ± 0.6
- O=CCC(=O)NCC(=O)O → CC=O.O=C=NCC(=O)O: +18.2 ± 0.7, 85.6 ± 0.7